Isomers, calculated energies in kcal/mol (electronic energies, gas phase; best shapes found; ±0.5 kcal/mol)

isomer,energy
O=C1CPOC=N1,0.0
OC1=CPOC=N1,8.5
OC12CP1OC=N2,10.8
C=POCN=C=O,11.6
C=NC(=O)CP=O,14.7
O=C/N=C1/CPO1,18.3
[C-]#[N+]C(=O)CPO,22.0
C=PO/C=N\C=O,23.0